Easiest reactions found, calculated (gas phase, no zero-point energy; relative to separate molecules; products apart, ions in contact; closed-shell steps only; machine-learned potential)

Start: CC(=O)OCC(N)[O-]

| product | barrier (kJ/mol) | reaction energy (kJ/mol) | kind |
|---|---|---|---|
| C[C@@]1([O-])[NH2+][C@H]([O-])CO1 | 53 ± 2 | 50 ± 2 | ring closure (ring of 5) |
| C=C([O-])OCC=O.N | 107 ± 2 | 10 ± 2 | loss of ammonia |

Start: CC(C)(O)C(S)Cl

| product | barrier (kJ/mol) | reaction energy (kJ/mol) | kind |
|---|---|---|---|
| CC(C)(O)C=S.Cl | 177 ± 2 | 63 ± 2 | loss of hydrogen chloride |
| CC(C)(O)[CH-][SH+]Cl | 206 ± 2 | 128 ± 2 | [1,2] shift of a group |
| CC(C)=C(S)Cl.O | 292 ± 2 | 61 ± 2 | loss of water |
| C=C(C)C(S)Cl.O | 306 ± 2 | 74 ± 2 | loss of water |
| CC(C)O.S=CCl | 324 ± 2 | 108 ± 2 |  |
| CC(C)=CCl.OS | 358 ± 2 | 151 ± 2 |  |

Start: C=CSC/C(C)=N\C

| product | barrier (kJ/mol) | reaction energy (kJ/mol) | kind |
|---|---|---|---|
| C=C(C)N(C)CC=S | 127 ± 2 | 24 ± 2 | [3,3] sigmatropic shift |
| C=C1CSC(C)N1C | 207 ± 2 | -61 ± 2 |  |
| C=C(C)NC.C=C=S | 210 ± 2 | 92 ± 2 |  |

Start: CNOCN.S=c1nc[nH]nc1Br

| product | barrier (kJ/mol) | reaction energy (kJ/mol) | kind |
|---|---|---|---|
| CNOCNC1NN=C(Br)C(=S)N1 | 160 ± 4 | -55 ± 4 | addition |

Start: C/C=N/C([SiH3])C(=S)Cl

| product | barrier (kJ/mol) | reaction energy (kJ/mol) | kind |
|---|---|---|---|
| CC#N.[SiH3]/C=C(/S)Cl | 152 ± 2 | 4 ± 2 |  |
| C/C=N/C([SiH3])=C=S.Cl | 182 ± 2 | 70 ± 2 | loss of hydrogen chloride |
| C[C@@H]1N=C([SiH3])[C@H](Cl)S1 | 183 ± 2 | -76 ± 2 |  |
| C/C=N/C([SiH3])=C(/S)Cl | 208 ± 2 | 6 ± 2 | [1,3] hydrogen shift |
| C/C=[NH+]/C([SiH3])=C(\[S-])Cl | 243 ± 2 | 1 ± 2 | [1,2] hydrogen shift |

Start: CC[Si](C)(C)C(Cl)C[SiH2]C

| product | barrier (kJ/mol) | reaction energy (kJ/mol) | kind |
|---|---|---|---|
| CC[Si@@](C)(Cl)[C@H](C)C[SiH2]C | 199 ± 3 | -124 ± 3 |  |
| CC[Si](C)(C)/C=C/[SiH2]C.Cl | 212 ± 3 | 71 ± 3 | loss of hydrogen chloride |
| CC[Si](C)(C)/C=C\[SiH2]C.Cl | 216 ± 3 | 83 ± 3 | loss of hydrogen chloride |
| CC[Si](C)(C)CC(Cl)[SiH2]C | 277 ± 3 | 2 ± 3 |  |
| CC[SiH](C)C.C[Si@@H]1C[C@H]1Cl | 363 ± 9 | 179 ± 3 |  |
| C.CC/[Si](C)=C(/Cl)C[SiH2]C | 399 ± 3 | 207 ± 3 | loss of methane |
| CC[Si](C)(C)C(Cl)[SiH](C)C | 459 ± 9 | -56 ± 3 |  |

Start: C1=CNCCC1.CN/C=C/C=N

| product | barrier (kJ/mol) | reaction energy (kJ/mol) | kind |
|---|---|---|---|
| CNC[C@@H](C=N)[C@@H]1C=CNCC1 | 234 ± 9 | -43 ± 4 | addition |

Start: CC(=O)C(C)(C)OS

| product | barrier (kJ/mol) | reaction energy (kJ/mol) | kind |
|---|---|---|---|
| CC1(C)OSC1(C)O | 168 ± 3 | 24 ± 2 |  |
| C=C(C)C(C)=O.OS | 234 ± 2 | 66 ± 2 |  |
| CC#[O+].CC(C)=O.[SH-] | 246 ± 9 | 224 ± 9 |  |
| C=C(O)C(C)(C)OS | 292 ± 2 | 48 ± 2 | [1,3] hydrogen shift |
| C.CC1(C)OSC1=O | 299 ± 3 | 26 ± 2 | loss of methane |

Start: FC1CC=C1C#CON1CC1

| product | barrier (kJ/mol) | reaction energy (kJ/mol) | kind |
|---|---|---|---|
| O=C=C(C1=CCC1F)N1CC1 | 56 ± 9 | -250 ± 3 | [1,3] shift of a group |
| C=NCC(=C=O)C1=CCC1F | 113 ± 3 | -334 ± 3 |  |
| C=C/C(C#CON1CC1)=C/F | 134 ± 3 | -28 ± 3 | ring opening |

Start: N#CC1(C(F)=S)CNN1

| product | barrier (kJ/mol) | reaction energy (kJ/mol) | kind |
|---|---|---|---|
| C=[NH+]N/C(C#N)=C(/F)[S-] | 141 ± 3 | 17 ± 3 | ring opening |

Start: CC(=N)C(=O)C1=NC1

| product | barrier (kJ/mol) | reaction energy (kJ/mol) | kind |
|---|---|---|---|
| C/N=C1\N=C(C)C1=O | 289 ± 2 | -70 ± 2 |  |
| CC(=N)/C(O)=C1C=N/1 | 346 ± 2 | 48 ± 2 | [1,5] hydrogen shift |

Start: COC1(F)C=NCC1

| product | barrier (kJ/mol) | reaction energy (kJ/mol) | kind |
|---|---|---|---|
| COC1=CCN=C1.F | 212 ± 2 | 48 ± 2 | loss of hydrogen fluoride |
| COC1=CN=CC1.F | 234 ± 2 | 60 ± 2 | loss of hydrogen fluoride |
| C=O.FC1=CNCC1 | 264 ± 2 | 118 ± 2 | loss of formaldehyde |
| CO.FC1=CN=CC1 | 309 ± 2 | 104 ± 2 | loss of methanol |
| CF.O=C1C=NCC1 | 328 ± 2 | 37 ± 2 | loss of fluoromethane |